Calculated barriers (gas phase, electronic energies; relative to separate molecules; closed-shell steps only)

reactant: C[SiH](N)C(C=[CH2:1])=[CH2:2]
product: C[SiH](N)C1=C[CH2:1][CH2:2]1
bonds: formed C1-C2
barrier: 1.95 ± 0.02 eV

reactant: C[SiH:3](N)C(C=[CH2:1])=[CH2:2]
product: C[Si:3]1(N)/C(=C\[CH3:1])[CH2:2]1
bonds: broken Si3-H4; formed C1-H4, C2-Si3
barrier: 2.61 ± 0.02 eV

reactant: C=CC(=[CH2:1])[SiH:2](C)N
product: C=C/C([CH3:1])=[Si:2](/C)N
bonds: broken Si2-H3; formed C1-H3
barrier: 2.88 ± 0.02 eV

reactant: C=C[C:1](=C)[SiH:2](C)[NH2:3]
product: C=C[CH:1]=C.C[SiH:2]=[NH:3]
bonds: broken C1-Si2, N3-H4; formed C1-H4
barrier: 3.42 ± 0.02 eV

reactant: C=N[C:1](O)([OH:2])[NH:3]C
product: C=N[C:1](O)=[O:2].C[NH2:3]
bonds: broken C1-N3, O2-H4; formed N3-H4
barrier: 1.39 ± 0.02 eV

reactant: C=N[C:1](NC)([OH:2])[OH:3]
product: C=N[C:1](NC)=[O:2].[OH2:3]
bonds: broken C1-O3, O2-H4; formed O3-H4
barrier: 1.43 ± 0.02 eV

reactant: C=[N:1][C:2](O)(NC)[OH:3]
product: C=[NH:1].CN[C:2](O)=[O:3]
bonds: broken N1-C2, O3-H4; formed N1-H4
barrier: 1.82 ± 0.02 eV

reactant: C=N[C:1](O)([OH:2])[NH:3]C
product: C=N/[C:1](O)=[N:3]\C.[OH2:2]
bonds: broken C1-O2, N3-H4; formed O2-H4
barrier: 2.12 ± 0.02 eV

reactant: O[C:2](O)(N=[CH2:1])[NH:3][CH3:4]
product: O[C:2](O)=N[CH3:1].[NH:3]=[CH2:4]
bonds: broken C2-N3, C4-H5; formed C1-H5
barrier: 2.17 ± 0.02 eV

reactant: P/[CH:1]=[C:2](\Cl)CS.PCC1CC[CH2:3]1
product: PC[C@H]1CC[C@@H:3]1[C@H:1](P)[C@@H:2](Cl)CS
bonds: broken C3-H4; formed C1-C3, C2-H4
barrier: 3.96 ± 0.04 eV

reactant: P/[CH:1]=[C:2](\Cl)CS.PCC1C[CH2:3]C1
product: PC[C@H]1C[C@@H:3]([C@@:2](Cl)(CS)[CH2:1]P)C1
bonds: broken C3-H4; formed C1-H4, C2-C3
barrier: 4.00 ± 0.04 eV

reactant: CC/[CH:1]=C/[C:2]1(C)C[CH2:3]1
product: CC[CH:1]1C=[C:2](C)C[CH2:3]1
bonds: broken C2-C3; formed C1-C3
barrier: 2.19 ± 0.09 eV

reactant: CC/[CH:1]=C/[C:2]1(C)[CH2:3][CH2:4]1
product: CC[CH2:1]/C=[C:2](/C)[CH:3]=[CH2:4]
bonds: broken C2-C4, C3-H5; formed C1-H5
barrier: 2.67 ± 0.09 eV

reactant: CC/C=[CH:1]/[C:2]1(C)C[CH2:3]1
product: CCC=[C:1]=[C:2](C)C[CH3:3]
bonds: broken C1-H4, C2-C3; formed C3-H4
barrier: 2.72 ± 0.09 eV